Loss of hydrogen fluoride, calculated barrier and reaction energy (gas phase, electronic energies; products apart; closed-shell steps only; ±2 kJ/mol)

(barrier, reaction energy; kJ/mol)
CC(C)(Cl)OP(O)F>>CC(C)(Cl)OP=O.F  182  123
CCCC(F)C(C)C>>CC/C=C/C(C)C.F  247  62
CC(S)N(C)F>>C=NC(C)S.F  188  -124
C=CC(S)(C(=C)C)C(=O)F>>C=CC1(C(=C)C)SC1=O.F  175  85
C/C=C(\OC)C(C)F>>C=C/C(=C/C)OC.F  268  50
CC(C)C(F)(Cl)CBr>>CC(C)=C(Cl)CBr.F  271  60